Calculated reaction energies (electronic energies, gas phase; reactants and products apart; closed-shell steps only; machine-learned potential)

C=C(C)OPC.SC1=COCC1
  CPOC(C)(C)C1OCCC1=S   ΔE = -107 ± 4 kJ/mol  (addition)
  CP[C@@]1(S)CCO[C@H]1CC(C)=O   ΔE = -116 ± 4 kJ/mol
  CPOC(C)CSC1=COCC1   ΔE = -92 ± 4 kJ/mol  (addition)
C[C@@H](N)/C(=C/N)[C@@H](N)N=O
  C[C@@H](N)[C@]1(C=N)[C@@H](N)N1O   ΔE = 28 ± 3 kJ/mol
  C[C@H]1NN(O)[C@H](N)/C1=C\N   ΔE = -1 ± 3 kJ/mol
  CC(N)/C(C=N)=C/N.N=O   ΔE = 81 ± 3 kJ/mol
  C[C@@H](N)C1=CNN(O)[C@@H]1N   ΔE = 15 ± 3 kJ/mol
  CC(N)C(=C/N)/C(N)=N\O   ΔE = -79 ± 3 kJ/mol  ([1,3] hydrogen shift)
  C/C=C(/C=N)C(N)N=O.N   ΔE = 59 ± 3 kJ/mol  (loss of ammonia)
CC(O)(F)S
  CC(O)=S.F   ΔE = 13 ± 1 kJ/mol  (loss of hydrogen fluoride)
  CC(=O)S.F   ΔE = 6 ± 1 kJ/mol  (loss of hydrogen fluoride)
  CC(F)=S.O   ΔE = 55 ± 1 kJ/mol  (loss of water)
  CC(=O)F.S   ΔE = 0 ± 1 kJ/mol  (loss of hydrogen sulfide)
  C=C(O)S.F   ΔE = 86 ± 2 kJ/mol  (loss of hydrogen fluoride)
  C.OC(F)=S   ΔE = 46 ± 1 kJ/mol  (loss of methane)
C/C=C1/CCOC1CCC
  C/C=C(\C=C\CC)CCO   ΔE = 37 ± 2 kJ/mol
  C=C/C(=C/C)C(O)CCC   ΔE = 36 ± 2 kJ/mol
  CC[C@@]12CCO[C@@H]1C[C@@H]2C   ΔE = 12 ± 2 kJ/mol
N=C(O)C(=O)O.O=C1C(F)=C1S
  O=C=C(F)/C(S)=[NH+]\C(O)=C(/[O-])O   ΔE = -10 ± 4 kJ/mol
  N=C(O)C(O)(O)C1(F)C(=O)C1=S   ΔE = 62 ± 4 kJ/mol  (addition)
  N=C(O[C@@]1(F)C(=O)[C@@H]1S)C(=O)O   ΔE = -22 ± 4 kJ/mol  (addition)
CC[Si@@H](C)[C@@H](N)O
  CC[SiH](C)C=O.N   ΔE = 54 ± 2 kJ/mol  (loss of ammonia)
  CC[SiH](C)C=N.O   ΔE = 50 ± 2 kJ/mol  (loss of water)
  CC/[Si](C)=C\N.O   ΔE = 142 ± 2 kJ/mol  (loss of water)
  CC[Si@]1(C)N[C@H]1O.[H][H]   ΔE = 138 ± 2 kJ/mol  (loss of hydrogen)
CC(O)=C=C=NO
  CC(=O)C=C=NO   ΔE = -84 ± 2 kJ/mol  ([1,3] hydrogen shift)
  CC(=O)C#CNO   ΔE = -4 ± 2 kJ/mol  ([1,5] hydrogen shift)
  C/C(O)=C/C#[N+][O-]   ΔE = -93 ± 2 kJ/mol  ([1,4] hydrogen shift)
  C/C(O)=C\C#[N+][O-]   ΔE = -85 ± 2 kJ/mol  ([1,4] hydrogen shift)
  C.O=C=C=C=NO   ΔE = 45 ± 2 kJ/mol  (loss of methane)
C#CC1NN1.CC1(N)C=C1O
  C=C(C1NN1)[C@@H]1C(=O)[C@]1(C)N   ΔE = -247 ± 3 kJ/mol  (addition)
  CC1(N)C=C1O/C=C/C1NN1   ΔE = -130 ± 3 kJ/mol  (addition)